[R]C1CO1 with borohydride: computed barriers against R (gas phase, no zero-point energy; relative to the pair in contact; products in contact; lowest routes found; from a machine-learned potential)

R = 2-furyl: [BH4-].c1coc(C2CO2)c1 → B.CC([O-])c1ccco1

barrier, reaction energy (kJ/mol)
methylsulfonyl: 65 ± 2, -33 ± 2
2-furyl: 72 ± 3, -9 ± 3
dimethylphosphino: 79 ± 2, -10 ± 2
H: 79 ± 1, 18 ± 1
isopropenyl: 80 ± 2, 16 ± 2
ethyl: 81 ± 2, 24 ± 2
4-chlorophenyl: 84 ± 3, 4 ± 3
amino: 89 ± 2, 7 ± 2